Computed reactions, easiest found (electronic energies, gas phase; relative to separate molecules; products apart, ions in contact; closed-shell steps only; machine-learned potential)

product, barrier, reaction energy (kJ/mol)

From C=[N+](CC(C)C)[BH-](C)C
CC(C)C[N+]1=C[B-]1(C)C.[H][H]	239 ± 3	149 ± 3
C.[CH]N(BC)CC(C)C	278 ± 3	183 ± 3
C=NB(C)C.CC(C)C	334 ± 3	-43 ± 3

From C=C(CN)C1=NC(C=S)CN1
C=C=C1[N-]C(C=S)CN1.C=[NH2+]	408 ± 9	396 ± 9
C=C(CN)C(/N=C\C=S)=N/C	425 ± 3	85 ± 3
C=CC1=NC(C=S)CN1.C=N	460 ± 3	107 ± 3

From CC1=C2C(F)=[PH]12
CC#CC(F)=P	55 ± 2	-197 ± 2
CC1=C2C(F)P12	68 ± 2	-110 ± 2
CC1C2=C(F)P21	95 ± 2	-84 ± 2

From CC(C)=NCCO
CC1(C)NCCO1	208 ± 2	-25 ± 2
C=NC(C)C.C=O	236 ± 2	107 ± 2
C=C(C)NCCO	287 ± 2	25 ± 2
C=CN=C(C)C.O	292 ± 2	46 ± 2
C.CC1=NCCO1	356 ± 2	-7 ± 2
C=NC(=C)C.CO	359 ± 2	129 ± 2

From N/C(=N\O)[C@H](Br)[C@@H](N)N=O
NC1=NO[C@](N)(NO)[C@@H]1Br	159 ± 3	-55 ± 3
N/C(=C\Br)NO.N=CN=O	209 ± 3	184 ± 9
Br.N/C(=C/C(N)=N/O)N=O	218 ± 3	32 ± 3
Br.N/C(=C/C(N)N=O)N=O	261 ± 9	165 ± 3
N.O=N[C@@H]1N/C(=N\O)[C@@H]1Br	284 ± 3	140 ± 3
N/C(=N\O)C(Br)CNN=O	339 ± 9	-27 ± 3

From CCOSCC.N=C=CN=O
CCOC(=N)C(N=O)SCC	147 ± 9	-199 ± 3
CCOSCCC(=N)/C=N\O	165 ± 3	-187 ± 3
CCSOC(C)C(=N)/C=N\O	167 ± 3	-196 ± 3